Calculated reaction path (gas phase, no zero-point energy; from a machine-learned potential, ±0.6 kcal/mol)

C=CCC=O.[Cl-] → C=C[CH-]C(O)Cl (addition)

Start (Å)
C -0.035 1.503 -0.927
C 0.321 0.219 -1.010
C 0.606 -0.636 0.196
C -0.646 -1.388 0.554
O -0.811 -2.578 0.377
Cl -0.341 1.621 2.631
H -0.115 1.986 0.041
H -0.263 2.065 -1.824
H 0.365 -0.274 -1.977
H 0.834 0.011 1.047
H 1.404 -1.351 -0.000
H -1.435 -0.755 0.989

Saddle point (Å), 64 kcal/mol above the start
C 0.490 1.360 -1.685
C 0.056 0.320 -0.940
C 0.342 0.041 0.454
C -0.677 -0.834 1.137
O -0.205 -2.067 0.955
Cl -0.695 -0.308 3.067
H 1.084 2.155 -1.250
H 0.283 1.414 -2.747
H -0.539 -0.435 -1.452
H 0.735 0.878 1.022
H 0.757 -1.385 0.566
H -1.747 -0.715 0.972

Product (Å), 47 kcal/mol from the start
C 0.499 1.433 -1.736
C 0.004 0.465 -0.897
C 0.189 0.262 0.484
C -0.603 -0.788 1.144
O -0.125 -2.097 0.946
Cl -0.647 -0.459 2.982
H 1.159 2.215 -1.377
H 0.259 1.422 -2.791
H -0.628 -0.283 -1.382
H 0.643 1.021 1.104
H 0.799 -1.932 0.712
H -1.667 -0.834 0.908

Bond lengths, start to saddle to product (Å; atoms in order): C3-H11 1.09, 1.49, 2.29; C4-Cl6 3.67, 2.00, 1.87; O5-H11 2.56, 1.24, 0.97


ClCN(CBr)C1CCCC1 → C=NCBr.ClC1CCCC1

Start (Å)
Cl -2.846 0.457 -1.736
C -1.068 0.355 -2.167
N -0.280 -0.438 -1.302
C -0.296 -1.825 -1.515
Br -1.835 -2.831 -0.686
C -0.214 0.010 0.088
C 0.806 -0.747 0.932
C 0.904 0.139 2.171
C 0.870 1.577 1.621
C 0.220 1.474 0.222
H -1.039 -0.043 -3.174
H -0.737 1.386 -2.149
H -0.374 -2.058 -2.569
H 0.558 -2.306 -1.061
H -1.202 -0.123 0.543
H 1.763 -0.775 0.404
H 0.499 -1.765 1.162
H 0.036 -0.041 2.808
H 1.791 -0.066 2.766
H 0.316 2.243 2.278
H 1.878 1.978 1.536
H -0.616 2.162 0.099
H 0.953 1.694 -0.557

Saddle point (Å), 83 kcal/mol above the start
Cl -2.464 1.226 -1.304
C -0.238 -0.230 -2.789
N -0.138 -0.827 -1.673
C 0.112 -2.239 -1.696
Br -1.386 -3.170 -0.873
C -0.646 0.341 0.459
C 0.440 -0.518 1.006
C 0.708 0.298 2.288
C 0.746 1.750 1.776
C -0.246 1.768 0.586
H -0.139 -0.760 -3.738
H -0.468 0.827 -2.788
H 0.210 -2.648 -2.700
H 0.976 -2.487 -1.089
H -1.678 0.043 0.559
H 1.334 -0.475 0.386
H 0.141 -1.549 1.167
H -0.109 0.164 2.998
H 1.629 -0.020 2.773
H 0.457 2.463 2.544
H 1.752 2.007 1.447
H -1.132 2.385 0.713
H 0.225 2.103 -0.338

Product (Å), 19 kcal/mol from the start
Cl -1.956 0.816 -1.646
C 1.226 0.340 -2.653
N 2.269 0.216 -1.939
C 2.670 -1.138 -1.677
Br 2.460 -1.516 0.223
C -1.762 0.660 0.128
C -1.496 -0.768 0.576
C -0.930 -0.597 2.000
C -0.487 0.886 2.104
C -0.578 1.436 0.677
H 0.660 -0.515 -3.033
H 0.864 1.332 -2.893
H 2.075 -1.890 -2.196
H 3.728 -1.263 -1.879
H -2.693 1.036 0.548
H -0.738 -1.200 -0.078
H -2.384 -1.393 0.526
H -1.681 -0.829 2.753
H -0.095 -1.274 2.160
H -1.172 1.435 2.751
H 0.510 0.992 2.524
H -0.720 2.513 0.630
H 0.316 1.177 0.108

Changing bonds at start, saddle and product (Å; atoms numbered as listed): Cl1-C2 1.83, 3.05, 3.37; N3-C6 1.46, 2.48, 4.55; Cl1-C6 3.23, 2.68, 1.79